Easiest reactions found, calculated (electronic energies, gas phase; relative to separate molecules; machine-learned potential)

From C=CCCOC.Sc1[c-][nH+][nH]c1
→ COCCC1CC2N[NH+]1[C-]=C2S: activation energy 148 ± 4 kJ/mol, ΔE = 14 ± 4 kJ/mol

* * *

From C=CCC1CS1
→ C=CCSC=C: activation energy 217 ± 2 kJ/mol, ΔE = 20 ± 2 kJ/mol
→ C1SC[C@H]2C[C@@H]12: activation energy 236 ± 9 kJ/mol, ΔE = -44 ± 2 kJ/mol
→ C=C/C=C/CS: activation energy 238 ± 2 kJ/mol, ΔE = -4 ± 2 kJ/mol
→ C=CC/C=C\S: activation energy 240 ± 9 kJ/mol, ΔE = 14 ± 2 kJ/mol
→ C=C/C=C\CS: activation energy 245 ± 2 kJ/mol, ΔE = 1 ± 2 kJ/mol
→ C=CC/C=C/S: activation energy 245 ± 9 kJ/mol, ΔE = 15 ± 2 kJ/mol
→ C=CCC(=C)S: activation energy 251 ± 9 kJ/mol, ΔE = 9 ± 2 kJ/mol
→ C=CC[S+]1[CH-]C1: activation energy 270 ± 2 kJ/mol, ΔE = 256 ± 2 kJ/mol

* * *

From C=C(C)C1CS1.C=CC=C
→ C[C@@]1([C@@H]2CS2)CC=CCC1: activation energy 100 ± 3 kJ/mol, ΔE = -178 ± 3 kJ/mol
→ C=C=CCC(C)(C)C1CS1: activation energy 191 ± 3 kJ/mol, ΔE = -45 ± 3 kJ/mol
→ C=C(CC/C=C\C)C1CS1: activation energy 202 ± 9 kJ/mol, ΔE = -84 ± 3 kJ/mol